Computed reactions, easiest found (gas phase, electronic energies)

**O=C(S)[C@H]1O[C@@H]1F**
1. OC(=S)[C@H]1O[C@@H]1F; barrier 32.6 ± 0.5 kcal/mol; reaction energy +2.4 ± 0.5 kcal/mol
2. O[C@H](F)[C@H]1OC1=S; barrier 37.0 ± 0.5 kcal/mol; reaction energy +11.3 ± 0.5 kcal/mol
3. O=C(F)CC(=O)S; barrier 57.4 ± 2.1 kcal/mol; reaction energy -34.9 ± 0.5 kcal/mol
4. O/C(S)=C1/OC1F; barrier 69.9 ± 0.5 kcal/mol; reaction energy +30.3 ± 0.5 kcal/mol